Easiest reactions found, calculated (electronic energies, gas phase; ±0.012 eV)

NC#CS

| product | barrier (eV) | reaction energy (eV) |
|---|---|---|
| [NH2+]=C=C[S-] | 1.77 | 0.39 |
| N=C[C]S | 3.19 | 1.17 |